Calculated start, saddle point and product (gas phase, electronic energies; ±0.5 kcal/mol)

NC1([SiH3])C(O)=C1S → N/C([SiH3])=C(\O)[C]S (ring opening)

Reactant (Å):
N 0.1 1.3 -1.1
C -0.1 0.3 -0.1
Si -1.6 0.7 1.0
C 1.1 -0.5 0.4
O 2.3 -0.3 1.0
C 0.3 -1.2 -0.3
S -0.1 -2.6 -1.3
H -0.7 1.4 -1.7
H 0.9 1.0 -1.8
H -1.9 -0.5 1.8
H -2.7 1.0 0.2
H -1.3 1.8 1.8
H 2.3 0.5 1.4
H 1.2 -3.1 -1.3

Transition state (Å), 5.0 kcal/mol above it:
N 0.4 1.4 -0.8
C -0.0 0.4 0.1
Si -1.7 0.6 0.9
C 0.9 -0.6 0.4
O 2.2 -0.7 0.5
C -0.1 -1.4 -0.1
S -0.1 -2.7 -1.2
H -0.3 1.9 -1.3
H 1.1 1.1 -1.5
H -1.7 -0.3 2.1
H -2.8 0.4 -0.0
H -1.8 2.0 1.4
H 2.5 0.2 0.9
H 1.3 -2.7 -1.5

Product (Å), at -11.0 kcal/mol:
N 0.6 1.9 -0.2
C -0.0 0.7 -0.0
Si -1.8 0.6 0.6
C 0.6 -0.5 -0.2
O 1.9 -0.5 -0.6
C -0.2 -1.6 0.1
S 0.3 -3.2 -0.0
H 0.1 2.8 -0.1
H 1.5 1.9 -0.6
H -2.0 0.1 1.9
H -2.7 -0.0 -0.4
H -2.2 2.0 0.7
H 2.2 -1.4 -0.7
H 1.6 -3.2 -0.4

Changing bonds at start, saddle and product (Å; atoms numbered as listed): C2–C6 1.55, 1.84, 2.30